Calculated relative energies of isomers, kcal/mol (gas phase, no zero-point energy; best shapes found; ±0.6 kcal/mol)

NO[C@@H]1CN[C@@]2(S)NOC[C@@H]12  0
NC[C@@H](ON)[C@@H]1CON=C1S  1
NO[C@@H]1C[NH2+][C@@]2([S-])NOC[C@@H]12  11
NO[C@@H]1CN[C@@]2([S-])[NH2+]OC[C@@H]12  14

CC1(Cl)NCCN1C=N  0
C/C(Cl)=N/CCNC=N  8
C/C(Cl)=N/CC/N=C\N  10
C=C(Cl)NCCNC=N  20
CC1(Cl)[NH2+]C[CH-]N1C=N  81